Isomers by computed energy, kcal/mol (gas phase, no zero-point energy; best shapes found)

C[C@H]1COC[C@@](CCl)(N=O)N1 < O=NC[C@H]1COC[C@H](CCl)N1 < C[C@H]1COC[C@@]2(N1)[C@H](Cl)N2O < C=C(C)NC(CO)(CCl)N=O
0.0, 4.6 ± 0.8, 8.1 ± 0.8, 10.7 ± 0.8

---

COC/[O+]=C(/C)CCl < C=[O+]COC(C)CCl < C[OH+]CO/C(C)=C/Cl
0.0, 6.6 ± 0.6, 18.8 ± 0.6

---

C=C=C(S)C=O < C#C/C(S)=C\O < C=C1S/C1=C/O < C=C=C1SC1O
0.0, 8.9 ± 0.4, 13.6 ± 0.4, 18.7 ± 0.4

---

C=C1OCOC1=S < C=C(C=S)OC=O < CC(=O)C(=S)C=O < CC(=C=S)OC=O < CC#CSOC=O
0.0, 0.2 ± 0.5, 0.3 ± 0.5, 7.5 ± 0.5, 25.8 ± 0.5

---

COCC(C)(F)N=S < COC(C)(CF)N=S < C=[O+]C(C)(CF)N[S-]
0.0, 2.4 ± 2.1, 26.2 ± 2.1

---

C[SiH2]OC(C)(O)C(C)C < COC(C)([SiH2]O)C(C)C < COC(C)(O[SiH3])C(C)C
0.0, 19.3 ± 0.6, 23.2 ± 0.6

---

O=C(P)C1=CCC1 < P=C1O[C@H]2CC[C@@H]12 < PC1=C2CCC2O1
0.0, 13.9 ± 0.5, 46.4 ± 0.5

---

BrC1N=NS1 < S=N/N=C/Br < Br[C-]1[NH+]2N=S12
0.0, 7.8 ± 0.4, 11.9 ± 0.5

---

C=C1CCC(C)=C1O < C=C(C)C(O)=C1CC1 < CC1(C)C(=O)C12CC2
0.0, 35.9 ± 0.3, 45.0 ± 0.3

---

C/C=N\OC(C)C(=N)SC < C/C=N\O/C(C)=C(/N)SC < C=CN1O[C@H](C)[C@]1(N)SC < C=C[N-]OC(C)C(=[NH2+])SC
0.0, 8.8 ± 0.7, 22.7 ± 0.7, 53.8 ± 2.1